[R]C1=NNCC1 ([1,2] hydrogen shift): computed barriers against R (electronic energies, gas phase; closed-shell steps only; lowest routes found; from a machine-learned potential, ±0.6 kcal/mol)

R = fluoro: FC1=NNCC1 → F[C-]1CCN=[NH+]1

| R | barrier (kcal/mol) | reaction energy (kcal/mol) |
|---|---|---|
| chloromethyl | 67 | +24 |
| dimethylamino | 69 | +32 |
| bromo | 68 | +26 |
| cyclobutyl | 68 | +26 |
| acetyl | 65 | +20 |
| methoxycarbonyl | 64 | +16 |
| 4-methylphenyl | 65 | +23 |
| 2-oxopropyl | 68 | +25 |
| 2-thienyl | 66 | +24 |
| 4-fluorophenyl | 66 | +24 |
| fluoro | 71 | +31 |
| H | 66 | +24 |
| 2-hydroxyethyl | 71 | +27 |
| methylsulfonyl | 68 | +19 |
| silyl | 65 | +20 |
| chloro | 68 | +26 |
| cyanomethyl | 68 | +27 |
| methyl | 67 | +27 |
| isopropyl | 67 | +26 |
| trifluoromethyl | 67 | +22 |
| trimethylsilyl | 64 | +21 |
| aminomethyl | 68 | +25 |
| ethyl | 67 | +27 |
| methylthio | 68 | +25 |
| methoxy | 71 | +37 |
| 4-chlorophenyl | 66 | +24 |
| carboxy | 66 | +17 |
| tert-butyl | 67 | +27 |
| isopropenyl | 65 | +22 |
| 4-pyridyl | 65 | +22 |
| formyl | 64 | +18 |
| trifluoromethoxy | 71 | +28 |